Calculated barriers (electronic energies, gas phase; relative to separate molecules; machine-learned potential)

CO[C:1]1=C[CH:2]1CCCl>>CO[C:1]/C=[CH:2]\CCCl
broken C1–C2
barrier 132 ± 2 kJ/mol

COC1=[CH:1][CH:2]1[CH2:3]CCl>>COC(=[CH2:1])/[CH:2]=[CH:3]\CCl
broken C1–C2, C3–H4; formed C1–H4
barrier 217 ± 9 kJ/mol

CC/[C:4](S)=C/[O:3][CH2:2][CH3:1]>>CC[CH:4](S)C=[O:3].[CH2:1]=[CH2:2]
broken C1–H5, C2–O3; formed C4–H5
barrier 201 ± 2 kJ/mol

CC/C(S)=C/[O:3][CH2:2][CH3:1]>>CC/C(S)=C/[OH:3].[CH2:1]=[CH2:2]
broken C1–H4, C2–O3; formed O3–H4
barrier 289 ± 2 kJ/mol

CCO/[CH:1]=C(/CC)[SH:2]>>CCO[CH2:1]C(CC)=[S:2]
broken S2–H3; formed C1–H3
barrier 313 ± 2 kJ/mol

CC[O:1][O:2][CH2:3]Cl>>CC[OH:1].Cl[CH:3]=[O:2]
broken O1–O2, C3–H4; formed O1–H4
barrier 166 ± 9 kJ/mol

CC[O:1][O:2][CH2:3][Cl:4]>>CC[O:1][CH2:3][O:2][Cl:4]
broken O1–O2, C3–Cl4; formed O1–C3, O2–Cl4
barrier 214 ± 2 kJ/mol

ClC[O:4][O:3][CH2:2][CH3:1]>>ClC[OH:4].[CH2:1]=[CH:2][OH:3]
broken C1–H5, C2–H6, O3–O4; formed O3–H6, O4–H5
barrier 253 ± 2 kJ/mol

ClCO[O:3][CH2:2][CH3:1]>>ClCO[OH:3].[CH2:1]=[CH2:2]
broken C1–H4, C2–O3; formed O3–H4
barrier 271 ± 2 kJ/mol

ClC[O:4][O:3][CH2:2][CH3:1]>>ClC[O:4][CH2:2][O:3][CH3:1]
broken C1–C2, O3–O4; formed C1–O3, C2–O4
barrier 300 ± 9 kJ/mol

BC1=C(SCC)[CH2:1][CH2:2]1>>BC(C(SCC)=[CH2:1])=[CH2:2]
broken C1–C2
barrier 147 ± 2 kJ/mol

B[C:1]1=C([S:2][CH2:3][CH3:4])CC1>>B[CH:1]1CCC1=[S:2].[CH2:3]=[CH2:4]
broken S2–C3, C4–H5; formed C1–H5
barrier 210 ± 2 kJ/mol

B[C:1]1=C([S:2][CH2:3]C)CC1>>B[C:1]1([CH2:3]C)CCC1=[S:2]
broken S2–C3; formed C1–C3
barrier 250 ± 2 kJ/mol

BrC1=[CH:4]OC1=[CH2:3].OC1OS[C:2]1=[NH:1]>>O[C@@H]1OS[C@:2]12[NH:1][C@@H:4]1OC(=C1Br)[CH2:3]2
formed N1–C4, C2–C3
barrier 105 ± 4 kJ/mol

BrC1=[CH:4]OC1=[CH2:3].OC1OS[C:2]1=[NH:1]>>O[C@@H]1OS[C@@:2]12[NH:1][CH2:3]C1=C(Br)[C@@H:4]2O1
formed N1–C3, C2–C4
barrier 154 ± 4 kJ/mol

BrC1=[CH:4]OC1=[CH2:3].OC1OS[C:2]1=[NH:1]>>O[C@@H]1OS[C@:2]12[NH:1][CH2:3]C1=C(Br)[C@H:4]2O1
formed N1–C3, C2–C4
barrier 156 ± 4 kJ/mol

C=C1O[CH:2]=[C:3]1Br.N=C1SOC1[OH:1]>>C=C1O[C@H:2]([O:1][C@@H]2OSC2=N)[C@H:3]1Br
broken O1–H4; formed O1–C2, H4–C3
barrier 171 ± 4 kJ/mol

Cl/C=N/[NH2:2].S=CC1=[CH:1]C1>>[S-]/C=C1/C[CH:1]1[NH2+:2]/N=C/Cl
formed C1–N2
barrier 17 ± 3 kJ/mol

C(C1=[CH:2]C1)=[S:1].N/[N:3]=[CH:4]/Cl>>N[N:3]1[C@H:2]2CC2=C[S:1][C@H:4]1Cl
formed S1–C4, C2–N3
barrier 28 ± 3 kJ/mol

C(C1=[CH:2]C1)=[S:1].Cl/[CH:4]=N/[NH2:3]>>Cl[C@@H:4](N=[NH:3])[C@H:2]1C/C1=C/[SH:1]
broken N3–H5; formed S1–H5, C2–C4
barrier 46 ± 3 kJ/mol

C(C1=[CH:2]C1)=[S:1].N/N=[CH:3]/Cl>>N/N=[C:3](/Cl)[S:1]C=C1C[CH2:2]1
broken C3–H4; formed S1–C3, C2–H4
barrier 104 ± 3 kJ/mol

C(C1=[CH:2]C1)=[S:1].Cl/C=N/[NH2:3]>>Cl/C=N/[NH:3][S:1]C=C1C[CH2:2]1
broken N3–H4; formed S1–N3, C2–H4
barrier 127 ± 3 kJ/mol

CC1C[N:1](N(C)[NH2:2])[O:3]1>>CC(C/[N:1]=[N+](/C)[NH-:2])[OH:3]
broken N1–O3, N2–H4; formed O3–H4
barrier 46 ± 2 kJ/mol

CN(N)[N:3]1[CH2:2][CH:1](C)[O:4]1>>CN(N)[N:3]=[O:4].C[CH:1]=[CH2:2]
broken C1–O4, C2–N3
barrier 226 ± 3 kJ/mol

C[C:1]1([Cl:2])P(N)C(O)=C[CH2:3]1>>C[c:1]1p(N)c(O)c[cH:3]1.[ClH:2]
broken C1–Cl2, C3–H4; formed Cl2–H4
barrier 174 ± 3 kJ/mol

C[C:1]1([Cl:2])CC=C(O)[P:3]1[NH2:4]>>C[C:1]1([NH2:4])CC=C(O)[P:3]1[Cl:2]
broken C1–Cl2, P3–N4; formed C1–N4, Cl2–P3
barrier 192 ± 3 kJ/mol

NP1C(O)=CC[C:2]1([CH3:1])[Cl:3]>>NP1C(O)=CC[C:2]1=[CH2:1].[ClH:3]
broken C1–H4, C2–Cl3; formed Cl3–H4
barrier 246 ± 3 kJ/mol

CC1(Cl)C[CH:1]=C([OH:2])P1N>>CC1(Cl)C[CH2:1]C(=[O:2])P1N
broken O2–H3; formed C1–H3
barrier 279 ± 3 kJ/mol

CC1(Cl)CC=[C:1]([OH:2])[P:3]1N>>CC(Cl)(CC=[C:1]=[O:2])[PH:3]N
broken C1–P3, O2–H4; formed P3–H4
barrier 330 ± 3 kJ/mol